Isomers by computed energy, kJ/mol (electronic energies, gas phase; best shapes found; machine-learned potential)

| isomer | energy |
|---|---|
| C=C(C)[C@@H]1S[C@]1(C)N | 0 |
| CC(=N)C(S)=C(C)C | 0 |
| C=C(C)/C(S)=C(/C)N | 3 ± 2 |
| C=C(N)C(S)=C(C)C | 8 ± 2 |
| CC(C)=C1SC1(C)N | 13 ± 2 |
| C/C(N)=C1\SC1(C)C | 24 ± 2 |
| CC1=C(S)C(C)(N)C1 | 32 ± 2 |

---

| isomer | energy |
|---|---|
| CC(=O)C(C=O)CF | 0 |
| O=CCC(C=O)CF | 19 ± 2 |
| O=C/C(=C/CO)CF | 58 ± 2 |
| O=C[C@@H](CF)[C@@H]1CO1 | 114 ± 2 |

---

| isomer | energy |
|---|---|
| CC(C=O)C(F)F | 0 |
| C/C(=C/O)C(F)F | 26 ± 2 |
| C[C@@H](F)[C@@H](F)C=O | 31 ± 2 |
| CO/C=C/C(F)F | 76 ± 2 |

---

| isomer | energy |
|---|---|
| C/C=C/C(=C/N)C(C)=O | 0 |
| C/C=C\C(=C/N)C(C)=O | 14 ± 3 |
| CC/C=C(\C=N)C(C)=O | 35 ± 3 |
| CC(=O)C1=C[C@@H](C)[C@@H]1N | 80 ± 3 |
| C/C(O)=C1/[C@@H](N)[C@@H]2C[C@H]12 | 149 ± 3 |

---

| isomer | energy |
|---|---|
| NC(=O)CC(=O)OO | 0 |
| NC1(O)CC(=O)OO1 | 40 ± 2 |
| N/C(O)=C\C(=O)OO | 40 ± 2 |
| N=C(O)CC(=O)OO | 55 ± 2 |
| NC(=O)/C=C(\O)OO | 58 ± 2 |

---

| isomer | energy |
|---|---|
| C=CNC(C=O)/C(C)=[NH+]\[NH-] | 0 |
| C=CNC1=C(C)NNOC1 | 61 ± 3 |
| C=CN[C@@]12CONN1[C@H]2C | 112 ± 3 |
| CC1=C(N2CC2)CONN1 | 130 ± 3 |
| C=CN/C(C[O-])=C(\C)N=[NH2+] | 145 ± 3 |
| C=CN/C(C[O-])=C(\C)[NH+]=N | 162 ± 3 |

---

| isomer | energy |
|---|---|
| CC(=O)/C(=C\O)CC(F)F | 0 |
| C/C(O)=C(/C=O)CC(F)F | 2 ± 3 |
| CC(=O)C(C=O)CC(F)F | 18 ± 3 |
| C=C(O)C(C=O)CC(F)F | 66 ± 3 |
| C=C1O[C@@H](O)[C@@H]1CC(F)F | 110 ± 3 |

---

| isomer | energy |
|---|---|
| O=CCCCc1ccccc1 | 0 |
| O=C[C@@H]1CCC2=CCC=C[C@@H]21 | 84 ± 2 |
| C1=C[C@@H]2CCC=CO[C@H]2C=C1 | 148 ± 2 |
| C1=C[C@@H]2O[C@H]3CCCC2=C[C@@H]13 | 223 ± 2 |
| O=CCCCC1=C=CC=CC1 | 317 ± 2 |

---

| isomer | energy |
|---|---|
| CC1(C)CCC(O)C1 | 0 |
| CC(C)(C)CCC=O | 24 ± 1 |
| CCC(C)(C)CC=O | 27 ± 1 |
| CC(C)(C)C/C=C/O | 54 ± 1 |

---

| isomer | energy |
|---|---|
| C[C@H]1O[C@]2(C)CC[C@@]1(C)N2 | 0 |
| CC1=CC[C@@](C)(N)[C@@H](C)O1 | 28 ± 3 |
| C/C=C/CC(C)(N)C(C)=O | 53 ± 3 |
| C=CC(C)(N)CCC(C)=O | 59 ± 3 |
| C/C=C(/C)OC(C)C(C)=N | 106 ± 3 |
| C=C[C@@H](C)O[C@H](C)C(C)=N | 119 ± 3 |
| CC1=CCC(C)([NH3+])[C-](C)O1 | 353 ± 3 |